Calculated relative energies of isomers, kJ/mol (gas phase, no zero-point energy; best shapes found; machine-learned potential)

isomer,energy
C=C(CC)PS,0
CCC(=S)PC,22 ± 2
CCC(=S)CP,39 ± 2
CCC1(S)CP1,44 ± 2
CCC(=P)CS,56 ± 2
C/C=C(/S)CP,57 ± 2

---

isomer,energy
CCNC1=C/C(=N/C)C1,0
CCN=C=C=C(C)NC,53 ± 3
CCNC#C/C(C)=N\C,57 ± 3
C=C(C#CNCC)NC,84 ± 3

---

isomer,energy
Cc1cnc(CN)c(S)n1,0
[C-]#[N+]/C(CN)=C(S)\N=C/C,206 ± 3
CC1=C=NC(CN)=C(S)N1,259 ± 3
CC1=C=NC(CN)=C([S-])[NH2+]1,373 ± 9

---

isomer,energy
FC1C/C1=N/Br,0
C=C[C]N(F)Br,215 ± 2
FN(Br)C1=CC1,263 ± 2